Calculated reaction path (electronic energies, gas phase; ±0.6 kcal/mol)

CC[C@@H]1CNPN2[C@H]1[C@H]2F → CC[C@@H]1CNP=N[C@H]1CF

Reactant (Å):
C 0.147 -0.884 -2.621
C -0.191 -1.231 -1.178
C -0.078 -0.055 -0.210
C 1.350 0.483 -0.131
N 1.463 1.587 0.831
P 0.256 2.044 1.903
N -0.418 0.489 2.301
C -1.702 0.102 1.826
F -2.446 -0.650 2.680
C -0.527 -0.482 1.169
H -0.038 -1.733 -3.277
H 1.193 -0.605 -2.734
H -0.461 -0.050 -2.974
H -1.212 -1.615 -1.125
H 0.459 -2.037 -0.827
H -0.726 0.749 -0.570
H 2.007 -0.340 0.168
H 1.673 0.828 -1.114
H 2.392 1.716 1.194
H -0.736 2.432 0.955
H -2.325 0.826 1.313
H -0.247 -1.487 1.467

Transition state (Å), 67.3 kcal/mol above it:
C 0.419 -1.083 -2.473
C -0.044 -1.309 -1.040
C -0.057 -0.051 -0.177
C 1.351 0.540 -0.014
N 1.366 1.705 0.877
P 0.268 1.764 2.149
N 0.140 0.116 2.249
C -2.023 0.378 1.288
F -2.726 0.289 2.419
C -0.733 -0.352 1.216
H 0.309 -1.991 -3.063
H 1.468 -0.789 -2.518
H -0.168 -0.298 -2.952
H -1.056 -1.721 -1.051
H 0.587 -2.059 -0.555
H -0.665 0.707 -0.682
H 2.030 -0.236 0.343
H 1.700 0.869 -0.995
H 2.187 2.286 0.849
H -1.001 2.020 1.419
H -2.609 0.733 0.452
H -0.909 -1.430 1.305

Product (Å), at -23.9 kcal/mol:
C 0.252 -0.570 -2.534
C -0.145 -0.948 -1.111
C 0.051 0.175 -0.089
C 1.550 0.405 0.112
N 1.825 1.475 1.061
P 0.940 1.655 2.456
N -0.258 0.675 2.373
C -2.154 -0.031 1.103
F -2.782 -0.652 2.166
C -0.647 -0.153 1.244
H 0.046 -1.389 -3.221
H 1.312 -0.336 -2.618
H -0.311 0.299 -2.872
H -1.189 -1.261 -1.117
H 0.429 -1.818 -0.781
H -0.378 1.105 -0.481
H 1.999 -0.532 0.460
H 2.013 0.657 -0.840
H 2.670 2.006 0.930
H -2.438 1.022 1.113
H -2.519 -0.504 0.192
H -0.433 -1.197 1.502

Bond lengths, start to saddle to product (Å; atoms in order): P6-H20 1.43, 1.49, 3.69; N7-C8 1.42, 2.38, 2.39; C8-H20 2.67, 1.94, 1.09


CC1=NN=C(N)CS1 → CC1=NNC(=N)CS1 ([1,3] hydrogen shift)

Reactant (Å):
C 0.735 -0.309 2.675
C 0.235 -0.281 1.267
N 0.566 -1.218 0.454
N -0.027 -1.323 -0.799
C -0.367 -0.256 -1.426
N -1.051 -0.370 -2.613
C -0.152 1.126 -0.892
S -0.744 1.114 0.811
H 1.497 0.454 2.825
H 1.151 -1.290 2.886
H -0.080 -0.102 3.369
H -1.046 -1.302 -2.995
H -0.894 0.357 -3.289
H -0.728 1.863 -1.444
H 0.904 1.395 -0.905

Transition state (Å), 45.2 kcal/mol above it:
C 0.563 -0.469 2.636
C 0.238 -0.295 1.187
N 0.487 -1.250 0.365
N 0.149 -1.106 -0.956
C -0.329 -0.003 -1.528
N -0.948 -0.433 -2.608
C -0.130 1.356 -0.968
S -0.529 1.250 0.798
H 1.381 0.188 2.930
H 0.844 -1.503 2.811
H -0.301 -0.219 3.252
H -0.460 -1.578 -2.059
H -1.061 0.159 -3.418
H -0.803 2.084 -1.409
H 0.901 1.678 -1.106

Product (Å), at -1.1 kcal/mol:
C 0.672 -0.410 2.557
C 0.156 -0.289 1.160
N 0.347 -1.252 0.336
N -0.195 -1.183 -0.917
C -0.482 -0.062 -1.660
N -0.894 -0.219 -2.858
C -0.211 1.243 -0.972
S -0.714 1.186 0.763
H 1.471 0.310 2.735
H 1.046 -1.418 2.716
H -0.124 -0.204 3.273
H -0.102 -2.037 -1.437
H -1.052 0.681 -3.299
H -0.770 2.042 -1.453
H 0.853 1.471 -1.021

Bond lengths, start to saddle to product (Å; atoms in order): N6-H12 1.01, 1.36, 2.44; N4-H12 2.42, 1.35, 1.00


CONC(F)(F)CO → CO/N=C(\F)CO.F (loss of hydrogen fluoride)

Reactant (Å):
C 1.643 -2.024 -0.129
O 0.890 -1.296 0.831
N -0.246 -0.748 0.185
C -0.137 0.668 0.147
F 0.015 1.219 1.396
F 0.979 1.001 -0.529
C -1.370 1.276 -0.493
O -1.363 2.675 -0.411
H 1.052 -2.841 -0.544
H 1.983 -1.371 -0.930
H 2.497 -2.418 0.416
H -1.031 -0.999 0.776
H -2.253 0.841 -0.013
H -1.377 1.008 -1.545
H -1.207 2.919 0.504

Transition state (Å), 43.3 kcal/mol above it:
C 1.496 -2.222 -0.050
O 1.243 -1.016 0.682
N 0.042 -0.483 0.272
C 0.041 0.716 -0.231
F -1.013 1.142 1.738
F 1.179 1.253 -0.495
C -1.185 1.399 -0.759
O -1.344 2.634 -0.163
H 0.706 -2.949 0.126
H 1.588 -2.008 -1.113
H 2.438 -2.587 0.343
H -0.732 -0.575 0.946
H -2.027 0.719 -0.605
H -1.018 1.525 -1.833
H -1.342 2.366 0.799

Product (Å), at 0.0 kcal/mol:
C 1.436 -2.097 0.657
O 1.601 -0.796 0.101
N 0.354 -0.285 -0.190
C 0.378 0.882 -0.689
F -2.004 -0.420 0.996
F 1.512 1.523 -0.905
C -0.889 1.623 -0.997
O -1.343 2.353 0.119
H 0.881 -2.046 1.593
H 0.927 -2.752 -0.047
H 2.442 -2.457 0.842
H -1.165 -0.579 0.590
H -1.634 0.908 -1.345
H -0.680 2.336 -1.791
H -1.746 1.719 0.723

Changing bonds at start, saddle and product (Å; atoms numbered as listed): N3-H12 1.01, 1.03, 1.73; C4-F5 1.37, 2.27, 3.20; F5-H12 2.53, 1.91, 0.94